Isomers, calculated energies in eV (gas phase, electronic energies; best shapes found; ±0.02 eV)

isomer,energy
C/C(O)=C1/C[C@@H](F)O[C@]1(C)N,0.00
C=C(C(C)=O)C(C)(N)OCF,0.75
CC(=O)[C@@]1(C)N[C@@]1(C)OCF,1.07
C=C(O)C(=C)C(C)(N)OCF,1.28

isomer,energy
CC(=N)CC(=N)S,0.00
CC1CC(=S)NN1,0.33
CC1(C)NNC1=S,1.09
C[C@@]12C[C@]1(S)NN2,2.39
C[C@@]12C[C@]1([S-])[NH2+]N2,3.30